Calculated reactions and barriers (gas phase, electronic energies; reactants and products apart; closed-shell steps only; ±3 kJ/mol)

C[C@:1]1([F:2])O[C@@](F)(Br)S[C@@H:4]([OH:5])[O:3]1>>C[C:1](OC(F)(Br)S[CH:4]=[O:5])=[O:3].[FH:2]
broken C1-F2, O3-C4, O5-H6; formed F2-H6
barrier 130 kJ/mol, energy change +19 kJ/mol

C[C@]1(F)O[C@@](F)(Br)[S:3][C@@H:1]([OH:2])O1>>C[C@](F)(O[C@@](F)(Br)[SH:3])O[CH:1]=[O:2]
broken C1-S3, O2-H4; formed S3-H4
barrier 193 kJ/mol, energy change +17 kJ/mol

C[C@]1(F)O[C@@](F)(Br)S[C@@H:2]([OH:3])[O:1]1>>C[C@](F)(O[C@@](F)(Br)S[CH:2]=[O:3])[OH:1]
broken O1-C2, O3-H4; formed O1-H4
barrier 207 kJ/mol, energy change +15 kJ/mol

N/[N:1]=C(\S)[OH:2].O/C=N/C=C/[SH:3]>>N[NH:1]C(S)=[O:2].O/C=N/C=C/[SH:3]
broken O2-H4, S3-H5; formed N1-H5, H4-S3
barrier 16 kJ/mol, energy change -52 kJ/mol

O/C=N/[CH:3]=[CH:4]/S.O/[C:2](S)=N/[NH2:1]>>O/C=N/[C@@H:3]([C@:2](O)(S)N=[NH:1])[CH2:4]S
broken N1-H5; formed C2-C3, H5-C4
barrier 151 kJ/mol, energy change -39 kJ/mol

C[O:1][C:2]1([OH:3])NNC(N)=C1Br>>C[OH:1].Nc1[nH][nH][c:2](=[O:3])c1Br
broken O1-C2, O3-H4; formed O1-H4
barrier 151 kJ/mol, energy change -16 kJ/mol

CO[C:1]1([OH:2])C(Br)=C(N)N[NH:3]1>>CO[c:1]1c(Br)c(N)[nH][n:3]1.[OH2:2]
broken C1-O2, N3-H4; formed O2-H4
barrier 166 kJ/mol, energy change -36 kJ/mol

C[O:1][C:2]1(O)N[NH:3]C(N)=C1Br>>C[OH:1].Nc1c(Br)[c:2](O)[nH][n:3]1
broken O1-C2, N3-H4; formed O1-H4
barrier 218 kJ/mol, energy change -18 kJ/mol

CO[C:1]1([OH:2])NNC(N)=[C:3]1Br>>CO[C:1](NN/C(N)=[CH:3]/Br)=[O:2]
broken C1-C3, O2-H4; formed C3-H4
barrier 267 kJ/mol, energy change -49 kJ/mol

COC1(O)N[NH:1]C([NH2:2])=C1Br>>COC1(O)N[N-:1]C([NH3+:2])=C1Br
broken N1-H3; formed N2-H3
barrier 275 kJ/mol, energy change +191 kJ/mol

CC([C@@H:3](C)[C@H](C)[C:2](C)=[CH2:1])=[O:4]>>CC1=[C:3](C)C(C)[C:2](C)([CH3:1])[O:4]1
broken C3-H5; formed C1-H5, C2-O4
barrier 264 kJ/mol, energy change -29 kJ/mol

C=C(C)[C@@H](C)[C@H](C)C([CH3:1])=[O:2]>>C=C(C)[C@@H](C)[C@H](C)C(=[CH2:1])[OH:2]
broken C1-H3; formed O2-H3
barrier 286 kJ/mol, energy change +54 kJ/mol

CC([C@@H](C)[C@H](C)[C:2](C)=[O:3])=[CH2:1]>>CC1=[CH:1][C@:2](C)([OH:3])[C@@H](C)[C@@H]1C
broken C1-H4; formed C1-C2, O3-H4
barrier 310 kJ/mol, energy change -33 kJ/mol

C[C@@H]([C@H](C)[C:3](=O)[CH3:4])[C:2](C)=[CH2:1]>>C[C@H]1[C@H](C)[C:3](=O)[CH2:1][C:2]1(C)[CH3:4]
broken C3-C4; formed C1-C3, C2-C4
barrier 316 kJ/mol, energy change -79 kJ/mol